Computed reactions, easiest found (gas phase, no zero-point energy; relative to separate molecules; machine-learned potential, ±0.6 kcal/mol)

N#CN1C=CO1.O=CO
1. N=C(OC=O)N1C=CO1; activation energy 17 kcal/mol   ΔE = -13 kcal/mol  (addition)
2. N#CN1OCC1OC=O; activation energy 34 kcal/mol   ΔE = -20 kcal/mol  (addition)